[1,5] hydrogen shift: 10 computed examples (gas phase, no zero-point energy; closed-shell steps only; ±0.7 kcal/mol)

(reaction energy, barrier; kcal/mol)
CC1=CC=C(Cl)C1N=C=O | CC1=C(N=C=O)C(Cl)C=C1 | -4.9 | 33.0
C/C=C/N=C(/N)CC | C/C=C(N)/N=C\CC | 9.8 | 42.7
NC(=O)/C=C/CCl | N/C(O)=C/C=C\Cl | 18.4 | 74.2
CC1=C(C)/C(=C/O)C(=N)C1 | CC1=C(C)C(C=O)=C(N)C1 | -3.0 | 5.7
CCN(C)C(=C=C=N)CO | CCN(C)/C(C#CN)=C\O | 8.9 | 65.0
N#C/N=C(\C=O)C=S | N=C=NC(=C=O)C=S | -4.3 | 56.4
CN=C=C(N)CN | C=N/[C-]=C(\[NH3+])CN | 44.6 | 59.2
CC#C/C=C\CCl | CC=C=C/C=C/Cl | 1.9 | 50.2
N#CCC#CC1=NC(Cl)CN1 | N#CCC=C=C1N=C(Cl)CN1 | 2.1 | 89.9
C=CC1C=C(C(=C)Cl)C1=C | C=CC1=C/C(=C(\C)Cl)C1=C | -5.8 | 82.2